Computed reactant, transition state and product (gas phase, electronic energies; machine-learned potential, ±0.5 kcal/mol)

O=CCCCc1ccccc1 → C=CO.C=Cc1ccccc1

Reactant (Å):
C -0.097 -0.847 -1.233
C -1.537 -1.085 -0.765
C -1.632 -1.410 0.729
C -1.011 -2.746 1.013
O -0.036 -2.922 1.705
C 0.522 0.370 -0.601
C 0.199 1.644 -1.070
C 0.736 2.780 -0.477
C 1.607 2.657 0.600
C 1.937 1.392 1.076
C 1.397 0.257 0.479
H -0.101 -0.728 -2.319
H 0.512 -1.724 -1.011
H -2.134 -0.196 -0.970
H -1.976 -1.901 -1.345
H -1.139 -0.651 1.333
H -2.685 -1.464 1.017
H -1.496 -3.606 0.512
H -0.473 1.745 -1.913
H 0.476 3.759 -0.857
H 2.029 3.538 1.062
H 2.615 1.288 1.911
H 1.646 -0.725 0.861

Transition state (Å), 61.5 kcal/mol above it:
C -0.366 -0.625 -0.960
C -1.687 -0.834 -0.531
C -1.721 -2.212 1.112
C -0.837 -3.083 0.520
O 0.385 -2.717 0.294
C 0.387 0.580 -0.506
C 0.488 1.692 -1.347
C 1.182 2.827 -0.949
C 1.792 2.870 0.301
C 1.702 1.769 1.145
C 1.005 0.632 0.744
H -0.142 -0.965 -1.968
H 0.246 -1.708 -0.298
H -2.156 -0.109 0.119
H -2.366 -1.395 -1.156
H -1.342 -1.452 1.778
H -2.756 -2.503 1.233
H -1.198 -3.984 0.023
H 0.011 1.663 -2.318
H 1.245 3.679 -1.613
H 2.337 3.750 0.610
H 2.186 1.788 2.111
H 0.966 -0.233 1.393

Product (Å), at 26.9 kcal/mol:
C -1.121 0.328 -1.015
C -2.127 -0.177 -0.289
C -1.008 -3.557 1.305
C -0.292 -3.732 0.196
O -0.070 -2.814 -0.776
C -0.036 1.191 -0.533
C 0.896 1.672 -1.454
C 1.940 2.497 -1.051
C 2.068 2.852 0.286
C 1.148 2.372 1.216
C 0.106 1.551 0.812
H -1.084 0.090 -2.072
H -0.518 -1.991 -0.545
H -2.236 0.028 0.767
H -2.880 -0.801 -0.748
H -1.495 -2.618 1.528
H -1.108 -4.368 2.006
H 0.199 -4.667 -0.032
H 0.799 1.395 -2.496
H 2.650 2.861 -1.780
H 2.879 3.491 0.603
H 1.246 2.640 2.258
H -0.595 1.186 1.549

Changing bonds at start, saddle and product (Å; atoms numbered as listed): C1-H13 1.09, 1.41, 2.44; C2-C3 1.53, 2.15, 3.90; O5-H13 3.02, 1.18, 0.97